Loss of formaldehyde, calculated barrier and reaction energy (electronic energies, gas phase; relative to separate molecules; products apart, ions in contact; closed-shell steps only; from a machine-learned potential)

barrier, reaction energy in kcal/mol
O=[N+]([O-])c1ccccn1.[CH2-][S+](C)C>>C=O.CSC.O=Nc1ccccn1  25.2 ± 1.0  -38.3 ± 0.9
C=N/C=C(/C)SOC>>C=NCC(C)=S.C=O  46.3 ± 0.6  3.9 ± 0.6
C=C(C)C(=C)COC>>C=C(C)C(=C)C.C=O  49.1 ± 0.3  7.1 ± 0.3
CCCC(C=O)OC>>C=O.CCC/C=C/O  58.5 ± 0.3  17.5 ± 0.3
COC[N+]#CCCO>>C=O.C[OH+]CCC#N  63.0 ± 0.6  9.1 ± 0.6
C/C=C(/C)C(=S)C=O>>C=CC(C)=C=S.C=O  69.0 ± 2.1  30.8 ± 0.6
COC(C)(F)/C(C)=N\O>>C/C(F)=C(\C)NO.C=O  70.3 ± 0.7  30.1 ± 0.7
O=C(O)C(O)/C(=C/O)CO>>C=O.O=C(O)C(O)/C=C/O  89.8 ± 0.4  21.1 ± 0.4
C=CC(C)CCCO>>C=CC(C)CC.C=O  93.5 ± 0.4  18.1 ± 0.3
NNC(Br)CCO>>C=O.CC(Br)NN  100.8 ± 0.5  18.3 ± 0.5